Easiest reactions found, calculated (gas phase, electronic energies; products apart; closed-shell steps only)

reaction, barrier, reaction energy (eV)
C=CC#C[SiH2]CC>>C=C.C=CC=C=[SiH2]  2.77 ± 0.02  2.42 ± 0.02
C=CC#C[SiH2]CC>>C=CC1=C[SiH]1CC  3.15 ± 0.09  0.33 ± 0.02
C=CC#C[SiH2]CC>>C=CC1=C[SiH2]CC1  3.57 ± 0.09  -1.00 ± 0.02
CN(C)c1cnc[nH]1>>CN(C)C1=NCN=C1  2.05 ± 0.02  0.24 ± 0.02
CN(C)c1cnc[nH]1>>C[NH+](C)c1c[n-]cn1  2.07 ± 0.02  1.07 ± 0.02
CN(C)c1cnc[nH]1>>CN(C)C1C=NC=N1  2.29 ± 0.02  0.76 ± 0.02